Calculated reactions, lowest barriers found (gas phase, no zero-point energy; reactants and products apart; closed-shell steps only; machine-learned potential)

Reactions of C=C(CC=O)C1CNO1
* C=C(C=O)CC=O.C=N, activation energy 169 ± 9 kJ/mol   ΔE -135 ± 3 kJ/mol
Reactions of CCC(C)(CF)B(C)OC
* C=C(C)CC.COB(C)F, activation energy 119 ± 3 kJ/mol   ΔE -112 ± 3 kJ/mol
* C=C(CC)CF.CBOC, activation energy 233 ± 3 kJ/mol   ΔE +125 ± 3 kJ/mol
* C=C.COB(C)C(C)CF, activation energy 436 ± 3 kJ/mol   ΔE +106 ± 3 kJ/mol
Reactions of C[O+]1[BH2-]C1CO.NNC(=O)Cl
* COC([BH2-][NH+](N)C(=O)Cl)CO, activation energy 2 ± 3 kJ/mol   ΔE -48 ± 3 kJ/mol
Reactions of CCCCC(C)(O)O
* CCCCC(C)=O.O, activation energy 192 ± 1 kJ/mol   ΔE +32 ± 1 kJ/mol
* C=C(O)CCCC.O, activation energy 286 ± 1 kJ/mol   ΔE +81 ± 1 kJ/mol
* C.CCCCC(=O)O, activation energy 336 ± 1 kJ/mol   ΔE -16 ± 1 kJ/mol
* CC(=O)O.CCCC, activation energy 338 ± 1 kJ/mol   ΔE -6 ± 1 kJ/mol
Reactions of CC(CN)ONCCl
* C=NOC(C)CN.Cl, activation energy 144 ± 2 kJ/mol   ΔE +36 ± 2 kJ/mol
* CC(O)CN.N=CCl, activation energy 260 ± 2 kJ/mol   ΔE -97 ± 2 kJ/mol
* C=CCN.ONCCl, activation energy 273 ± 2 kJ/mol   ΔE +90 ± 2 kJ/mol
* C/C=C/N.ONCCl, activation energy 274 ± 2 kJ/mol   ΔE +64 ± 2 kJ/mol
* C[C-](C[NH3+])ONCCl, activation energy 295 ± 2 kJ/mol   ΔE +277 ± 2 kJ/mol
* C/C=C\N.ONCCl, activation energy 310 ± 2 kJ/mol   ΔE +63 ± 2 kJ/mol
Reactions of C/[O+]=C(\O)CCC#N
* COC(=O)CCC#[NH+], activation energy 79 ± 2 kJ/mol   ΔE +2 ± 2 kJ/mol
* CO/C([OH2+])=C\CC#N, activation energy 380 ± 3 kJ/mol   ΔE +218 ± 2 kJ/mol
* C/[O+]=C(\O)CC1C=N1, activation energy 389 ± 9 kJ/mol   ΔE +136 ± 2 kJ/mol
Reactions of CCN(/C=C/NC)OC
* C=O.CC/N=C\CNC, activation energy 109 ± 3 kJ/mol   ΔE -75 ± 3 kJ/mol
* CCN(C/C=N/C)OC, activation energy 268 ± 3 kJ/mol   ΔE -16 ± 3 kJ/mol
Reactions of CCC(CC)C(C)NC
* C=CC(CC)CC.CN, activation energy 287 ± 3 kJ/mol   ΔE +75 ± 3 kJ/mol
* C=CNC.CCCCC, activation energy 341 ± 9 kJ/mol   ΔE +70 ± 3 kJ/mol
* C.CCC(/C=N/C)CC, activation energy 355 ± 9 kJ/mol   ΔE +41 ± 3 kJ/mol